Loss of ammonia: 10 computed examples (gas phase, electronic energies; products apart; closed-shell steps only; machine-learned potential, ±3 kJ/mol)

barrier, reaction energy in kJ/mol
- CN[C@H](N)[C@@H](C)N → C=CC(N)NC.N: 321, 74
- CCC(CC)C(C)N → C=CC(CC)CC.N: 308, 65
- CC#CC(N)(O)C#CCNC → CC#CC(=O)C#CCNC.N: 170, 16
- C/C(Cl)=C/C(C)N → C=C/C=C(/C)Cl.N: 309, 54
- C[C@@H]1C[C@@H](CN)C1 → C=C1CC(C)C1.N: 321, 61
- CCB(O)CCC(C)CN → C=C(C)CCB(O)CC.N: 321, 49
- C=NC1(C)[BH2-][SH+]C1CN → C=NC1(C)[BH2-][SH+]C1=C.N: 280, 79
- CC/C(CN)=C(/C)C=S → C=C(C=S)C(=C)CC.N: 243, 64
- NC[C@H]1C=NC[C@@H]1N → N.NCC1C=CN=C1: 278, 53
- BOC#CC(C)(CO)C(=N)N → BOC#CC(C)(C#N)CO.N: 276, 63